Loss of hydrogen chloride, calculated (electronic energies, gas phase; products apart; closed-shell steps only; machine-learned potential)

reaction energy, barrier in kcal/mol
C[C@]12C[C@H](Cl)[C@H]1O2>>C[C@]12C=C[C@H]1O2.Cl  38 ± 1  68 ± 1
FC(F)(F)OCOC(=S)CCCl>>C=CC(=S)OCOC(F)(F)F.Cl  16 ± 1  79 ± 1
CC(Cl)(Cl)C(N)C=O>>C/C(Cl)=C(\N)C=O.Cl  8 ± 1  53 ± 1
C=C=C1COCC1(Cl)C=O>>C#CC1=C(C=O)COC1.Cl  12 ± 1  47 ± 1
C=CC(Cl)(Cl)C(Cl)=C=S>>C=C=C(Cl)C(Cl)=C=S.Cl  25 ± 1  49 ± 2
C=C(/C=C/Cl)CCCC>>C#CC(=C)CCCC.Cl  31 ± 1  77 ± 1
O=N[C@]1(Cl)CC[C@@H](Cl)C1(F)F>>Cl.O=NC1=CCC(Cl)C1(F)F  13 ± 1  68 ± 2
COCOC(C)Cl>>CC1COCO1.Cl  5 ± 1  64 ± 1
CB(COC(O)O)NC(=O)Cl>>CB(COC(O)O)N=C=O.Cl  17 ± 1  38 ± 1